Computed activation energies (gas phase, electronic energies; relative to separate molecules; from a machine-learned potential, ±0.09 eV)

Reactions of CCC1C=CO1.SC1(Cl)CNC1

| product | barrier (eV) |
|---|---|
| CC[C@@H]1OC[C@H]1SC1(Cl)CNC1 | 2.36 |